Calculated reactions, lowest barriers found (gas phase, electronic energies; reactants and products apart; closed-shell steps only; ±0.5 kcal/mol)

# CC1=CC(=O)OC1=O.O=CO

| product | barrier (kcal/mol) | reaction energy (kcal/mol) | kind |
|---|---|---|---|
| CC1(OC=O)CC(=O)OC1=O | 35 | -9 | addition |
| C[C@H]1C(=O)OC(=O)[C@@H]1OC=O | 41 | -6 | addition |
| CC1=CC(=O)OC1(O)OC=O | 43 | -1 | addition |
| C/C(=C/C(=O)OC=O)C(=O)O | 47 | 6 |  |

# NO.O=C1C=C(F)C(=O)O1

| product | barrier (kcal/mol) | reaction energy (kcal/mol) | kind |
|---|---|---|---|
| O=C(/C=C(/F)C(=O)O)NO | 18 | -15 |  |
| O=C1C=C(F)C(O)(NO)O1 | 28 | -10 | addition |
| O=C1CC(F)(NO)C(=O)O1 | 37 | -25 | addition |

# CC=C=N/C=C/N

| product | barrier (kcal/mol) | reaction energy (kcal/mol) | kind |
|---|---|---|---|
| CC=C=NCC=N | 65 | 2 | [1,3] hydrogen shift |
| C=CC1=NC1CN | 66 | 12 |  |
| CCC1=NC1C=N | 75 | 5 |  |

# C=CC1=CC(=O)OC1=O.C=CO

| product | barrier (kcal/mol) | reaction energy (kcal/mol) | kind |
|---|---|---|---|
| C=CC1=CC(=O)OC1(O)CC=O | 19 | -16 | addition |
| C=C[C@H]1C(=O)OC(=O)[C@@H]1CC=O | 23 | -26 | addition |
| C=CC1=CC(O)(CC=O)OC1=O | 23 | -15 | addition |
| C=CC1(CC=O)CC(=O)OC1=O | 28 | -26 | addition |
| CC(CC=O)C1=CC(=O)OC1=O | 29 | -32 | addition |
| C=COC1(O)OC(=O)C=C1C=C | 42 | -3 | addition |

# C=C=C(COCCC)OC

| product | barrier (kcal/mol) | reaction energy (kcal/mol) | kind |
|---|---|---|---|
| C=O.CC#CCOCCC | 52 | 10 | loss of formaldehyde |
| C=C(C)C(=O)COCCC | 68 | -38 | [1,3] shift of a group |
| C=C=C(CO)OC.C=CC | 77 | 14 | loss of propene |

# BC.C#CCC1=CC(=O)OC1=O

| product | barrier (kcal/mol) | reaction energy (kcal/mol) | kind |
|---|---|---|---|
| C#CC[C@H]1C(=O)OC(=O)[C@@H]1BC | 1 | -32 | addition |
| C#CCC1=C(OBC)OC(=O)C1 | 53 | -41 | addition |
| C#CCC1=C(O)OC(=O)C1BC | 81 | -11 | addition |

# F[C@H]1C[C@@H]1CS.O=C1[C@@H]2C=N[C@H]12

| product | barrier (kcal/mol) | reaction energy (kcal/mol) | kind |
|---|---|---|---|
| O[C@]1(SC[C@H]2C[C@@H]2F)[C@H]2N=C[C@H]21 | 23 | -23 | addition |

# NCC1=CC(=O)OC1=O.OO

| product | barrier (kcal/mol) | reaction energy (kcal/mol) | kind |
|---|---|---|---|
| NC/C(=C/C(=O)O)C(=O)OO | 37 | -12 |  |
| NCC1=CC(=O)OC1(O)OO | 38 | -8 | addition |
| NCC1(OO)CC(=O)OC1=O | 44 | -16 | addition |